Calculated reactions, lowest barriers found (electronic energies, gas phase; products apart; closed-shell steps only; machine-learned potential)

Start: CCC[C@@H]1N=C[C@H]1CO
* CCC/C=N/C=C/CO, barrier 136 ± 3 kJ/mol, energy change -31 ± 3 kJ/mol
* CCC/C=N\C=C/CO, barrier 175 ± 3 kJ/mol, energy change -17 ± 3 kJ/mol
* [C-]#[N+]C(CCC)CCO, barrier 321 ± 3 kJ/mol, energy change -34 ± 3 kJ/mol

Start: C=C(O)CC1(C)CNC1
* CC(=O)CC1(C)CNC1, barrier 240 ± 3 kJ/mol, energy change -48 ± 3 kJ/mol
* C=C(C)O.CC1=CNC1, barrier 259 ± 3 kJ/mol, energy change 107 ± 3 kJ/mol
* C=C=O.CC1(C)CNC1, barrier 380 ± 3 kJ/mol, energy change 70 ± 3 kJ/mol
* C=C(O)CC1(C)CN1C, barrier 437 ± 9 kJ/mol, energy change 28 ± 3 kJ/mol
* CC12CC(O)CN(C1)C2, barrier 439 ± 3 kJ/mol, energy change -12 ± 3 kJ/mol

Start: C=NC(N)(S)OC
* C=[NH+]C(N)([S-])OC, barrier 116 ± 2 kJ/mol, energy change 62 ± 2 kJ/mol
* C=NC(=N)OC.S, barrier 125 ± 2 kJ/mol, energy change 19 ± 2 kJ/mol
* C=NC([NH3+])([S-])OC, barrier 132 ± 2 kJ/mol, energy change 58 ± 2 kJ/mol
* C=NC(N)=S.CO, barrier 143 ± 2 kJ/mol, energy change -6 ± 2 kJ/mol
* C=NC(=N)S.CO, barrier 208 ± 2 kJ/mol, energy change 48 ± 2 kJ/mol